Loss of formic acid: 4 computed examples (gas phase, no zero-point energy; products apart; closed-shell steps only; from a machine-learned potential, ±3 kJ/mol)

(reaction energy; kJ/mol)
O=CN(CO)CC(F)(F)F>>C=NCC(F)(F)F.O=CO  +77
CN(C=O)C(C)(C)C(O)O>>CC(C)N(C)C=O.O=CO  -1
N=C(C#CCC=O)OCO>>N=C=C=CCC=O.O=CO  +48
CO[C@@]1(OCO)C[C@H]1C>>CO[C@H]1C[C@H]1C.O=CO  -12